Calculated reactions, lowest barriers found (gas phase, no zero-point energy; reactants and products apart; closed-shell steps only; machine-learned potential)

C=C/C=C/C(F)F.FB(F)F
* FB(F)CC(F)/C=C/C(F)F, ΔE = 20.6 ± 0.8 kcal/mol   barrier 38.1 ± 0.8 kcal/mol
* C=C[C@@H](F)[C@H](B(F)F)C(F)F, ΔE = 25.3 ± 0.8 kcal/mol   barrier 40.2 ± 0.8 kcal/mol
* FCC(/C=C/C(F)F)B(F)F, ΔE = 24.5 ± 0.8 kcal/mol   barrier 43.5 ± 0.8 kcal/mol
* FB(F)C/C=C\C(F)C(F)F, ΔE = 23.2 ± 0.8 kcal/mol   barrier 45.3 ± 0.9 kcal/mol
* FB(F)C/C=C/C(F)C(F)F, ΔE = 22.5 ± 0.8 kcal/mol   barrier 68.0 ± 0.8 kcal/mol
C=C/C=C/B(O)O.FB(F)F
* C=C[C@@H](F)[C@@H](B(O)O)B(F)F, ΔE = 20.0 ± 0.8 kcal/mol   barrier 34.7 ± 0.8 kcal/mol
* OB(O)C(/C=C\CF)B(F)F, ΔE = 17.9 ± 0.8 kcal/mol   barrier 41.1 ± 0.9 kcal/mol
* OB(O)C(F)/C=C\CB(F)F, ΔE = 23.7 ± 0.8 kcal/mol   barrier 42.2 ± 0.9 kcal/mol
* C=C[C@@H](B(F)F)[C@H](F)B(O)O, ΔE = 23.5 ± 0.8 kcal/mol   barrier 46.9 ± 0.8 kcal/mol
* C=C(/C=C/B(O)O)B(F)F.F, ΔE = 29.6 ± 0.8 kcal/mol   barrier 56.1 ± 0.8 kcal/mol
* C=C/C(=C/B(O)O)B(F)F.F, ΔE = 28.5 ± 0.8 kcal/mol   barrier 59.5 ± 0.8 kcal/mol
C=CC=C.FB(F)F
* C=CC(F)CB(F)F, ΔE = 19.6 ± 0.6 kcal/mol   barrier 34.7 ± 0.6 kcal/mol
* FC/C=C\CB(F)F, ΔE = 22.2 ± 0.6 kcal/mol   barrier 40.0 ± 0.7 kcal/mol
* C=C/C=C/B(F)F.F, ΔE = 25.9 ± 0.6 kcal/mol   barrier 53.4 ± 0.6 kcal/mol
* C=CC(=C)B(F)F.F, ΔE = 29.4 ± 0.6 kcal/mol   barrier 57.1 ± 0.6 kcal/mol
* FC/C=C/CB(F)F, ΔE = 21.3 ± 0.6 kcal/mol   barrier 63.8 ± 0.6 kcal/mol
* FB(F)C[C@@H]1C[C@@H]1F, ΔE = 29.2 ± 0.6 kcal/mol   barrier 70.6 ± 0.6 kcal/mol
C=C/C=C/C1CCC1.FB(F)F
* FB(F)C/C=C/C(F)C1CCC1, ΔE = 19.7 ± 0.8 kcal/mol   barrier 59.7 ± 0.8 kcal/mol
C=C/C=C/C1CC1.FB(F)F
* FB(F)C/C=C\C(F)C1CC1, ΔE = 21.3 ± 0.8 kcal/mol   barrier 32.8 ± 0.8 kcal/mol
C=C/C=C/CO.FB(F)F
* OCC(/C=C\CF)B(F)F, ΔE = 25.1 ± 0.7 kcal/mol   barrier 39.2 ± 0.8 kcal/mol
* C=C[C@@H](B(F)F)[C@H](F)CO, ΔE = 20.4 ± 0.7 kcal/mol   barrier 40.6 ± 0.7 kcal/mol
C1=CCC=C1.C=C/C=C\C
* C/C=C\[C@@H]1C[C@@H]2C=C[C@H]1C2, ΔE = -23.9 ± 0.4 kcal/mol   barrier 19.1 ± 0.4 kcal/mol
* C=C[C@@H]1[C@H](C)[C@H]2C=C[C@@H]1C2, ΔE = -22.6 ± 0.4 kcal/mol   barrier 20.8 ± 0.4 kcal/mol
* C=CC(CC)C1C=CC=C1, ΔE = -19.2 ± 0.4 kcal/mol   barrier 31.0 ± 0.4 kcal/mol
* C/C=C\C(C)C1C=CC=C1, ΔE = -20.8 ± 0.4 kcal/mol   barrier 33.1 ± 0.4 kcal/mol
* C=CC(C=C)C1C=CCC1, ΔE = -13.6 ± 0.4 kcal/mol   barrier 36.6 ± 0.4 kcal/mol
* C/C=C\CCC1C=CC=C1, ΔE = -19.4 ± 0.4 kcal/mol   barrier 36.9 ± 0.4 kcal/mol
* C=C(/C=C\C)C1C=CCC1, ΔE = -18.1 ± 0.4 kcal/mol   barrier 47.5 ± 0.4 kcal/mol
* C=C=C[C@@H](C)[C@H]1C=CCC1, ΔE = -5.5 ± 0.4 kcal/mol   barrier 49.1 ± 0.4 kcal/mol
C1=CCC=C1.C=C/C=C/C(F)F
* FC(F)/C=C/[C@@H]1C[C@@H]2C=C[C@H]1C2, ΔE = -25.1 ± 0.8 kcal/mol   barrier 16.9 ± 0.9 kcal/mol
* FC(F)/C=C/[C@@H]1C[C@H]2C=C[C@@H]1C2, ΔE = -24.7 ± 0.8 kcal/mol   barrier 19.4 ± 0.8 kcal/mol
C1=CCC=C1.C=C/C=C\C=O
* O=C/C=C\[C@@H]1C[C@H]2C=C[C@@H]1C2, ΔE = -24.5 ± 0.5 kcal/mol   barrier 15.8 ± 0.4 kcal/mol
* O=C[C@@H]1C=CC[C@H]2CC=C[C@@H]12, ΔE = -34.7 ± 0.5 kcal/mol   barrier 18.1 ± 0.5 kcal/mol
* O=C[C@@H]1C=CC[C@H]2C=CC[C@@H]12, ΔE = -34.7 ± 0.5 kcal/mol   barrier 24.2 ± 0.5 kcal/mol
C1=CCC=C1.C=C/C=C/B(O)O
* OB(O)[C@@H]1C=CC[C@H]2C=CC[C@H]21, ΔE = -31.7 ± 0.8 kcal/mol   barrier 22.4 ± 0.8 kcal/mol
C1=CCC=C1.C=C/C=C\C1CC1
* C1=C[C@@H]2C[C@H]1C[C@H]2/C=C\C1CC1, ΔE = -25.7 ± 0.5 kcal/mol   barrier 18.0 ± 0.5 kcal/mol
* C=CCC(C1C=CC=C1)C1CC1, ΔE = -20.4 ± 0.5 kcal/mol   barrier 32.0 ± 0.5 kcal/mol
C1=CCC=C1.C=C/C=C/P(C)C
* CP(C)/C=C/[C@@H]1C[C@@H]2C=C[C@H]1C2, ΔE = -24.5 ± 0.8 kcal/mol   barrier 18.1 ± 0.8 kcal/mol
* C=C[C@@H]1[C@@H](P(C)C)[C@H]2C=C[C@@H]1C2, ΔE = -22.9 ± 0.8 kcal/mol   barrier 18.1 ± 0.8 kcal/mol
* CP(C)/C=C/CCC1C=CC=C1, ΔE = -19.7 ± 0.8 kcal/mol   barrier 35.1 ± 0.9 kcal/mol